Lowest calculated barriers found (gas phase, no zero-point energy; products in contact)

reaction, barrier, reaction energy (kcal/mol)
NCC(=S)CBr>>SC1(CBr)CN1,46.4 ± 0.4,12.1 ± 0.4
NCC(=S)CBr>>C=C(CN)SBr,46.9 ± 2.1,2.1 ± 0.4
NCC(=S)CBr>>N/C=C(/S)CBr,55.6 ± 0.4,-5.2 ± 0.4
NCC(=S)CBr>>NC/C(S)=C\Br,60.3 ± 0.4,2.3 ± 0.4
NCC(=S)CBr>>S=C1C[NH2+]C1.[Br-],60.4 ± 0.5,16.5 ± 0.5
CC1=CC(C)C(C)=C1C>>CC1=C(C)C(C)=C(C)C1,31.6 ± 0.4,-1.6 ± 0.4
CC1=CC(C)C(C)=C1C>>CC1=C(C)C(C)(C)C=C1,47.3 ± 0.4,1.7 ± 0.4
CC1=CC(C)C(C)=C1C>>C=C1C(C)=C(C)CC1C,77.7 ± 0.4,0.1 ± 0.4